Calculated reaction energies (electronic energies, gas phase; reactants and products apart; closed-shell steps only; from a machine-learned potential)

SCSC1=CCN1

| product | reaction energy (kcal/mol) |
|---|---|
| C=S.S=C1CCN1 | 1.7 ± 0.5 |
| C=CC(=N)SCS | -23.1 ± 0.5 |
| C=S.SC1=CCN1 | 25.9 ± 0.5 |

---

Cc1ccc[nH]1.Oc1ccccc1

| product | reaction energy (kcal/mol) |
|---|---|
| C[C@]1([C@H]2C=CC=CC2=O)CC=CN1 | 17.3 ± 0.9 |
| CC1=NC=C[C@H]1[C@H]1CC=CC=C1O | 24.7 ± 0.9 |
| Cc1cc(C2C=CCC(O)=C2)c[nH]1 | 8.8 ± 0.9 |

---

ON1CN(O)P1

| product | reaction energy (kcal/mol) |
|---|---|
| O[N-]C[N+](O)=P | 30.6 ± 2.0 |
| OPN1CN1O | -29.4 ± 0.4 |
| [O-][NH+]1CN(O)P1 | 18.2 ± 0.5 |

---

FC(F)c1ccc[nH]1.[SiH4]

| product | reaction energy (kcal/mol) |
|---|---|
| FC(F)C1([SiH3])C=CCN1 | -0.3 ± 0.6 |
| FC(F)[C@H]1C=C[C@H]([SiH3])N1 | -0.5 ± 0.6 |

---

C=C(C)C/C(C)=C/C=N\C

| product | reaction energy (kcal/mol) |
|---|---|
| C=C1C[C@H](C)C[C@H]1/C=N\C | -10.6 ± 0.7 |

---

C=C(C)/C(Cl)=C(/F)CS

| product | reaction energy (kcal/mol) |
|---|---|
| CC(C)=C(Cl)C1(F)CS1 | -1.5 ± 0.6 |
| CC1=C(Cl)C(F)(CS)C1 | -1.0 ± 0.6 |
| CC(C)=C(Cl)/C(F)=C/S | -2.9 ± 0.6 |
| CC(C)=C(Cl)/C(F)=C\S | -1.7 ± 0.6 |
| C=C(F)/C(Cl)=C(/C)CS | -0.8 ± 0.6 |
| CC1(C)SCC(F)=C1Cl | -18.8 ± 0.6 |
| C=C(C)[C@H](Cl)[C@]1(F)CS1 | -0.5 ± 0.6 |
| CC1CSCC(F)=C1Cl | -18.6 ± 0.6 |

---

COC(=O)CSC(=O)CSC

| product | reaction energy (kcal/mol) |
|---|---|
| C=C(O)SCC(=O)OC.C=S | 42.5 ± 0.8 |
| COC(=O)CSCC(=O)SC | -0.1 ± 0.8 |
| CSCC(=O)COC(=O)CS | 6.7 ± 0.8 |
| COC(=O)C=S.CSCC=O | 39.5 ± 0.8 |

---

C=C(OCC)C(C)(N)S

| product | reaction energy (kcal/mol) |
|---|---|
| C=C(OCC)C(C)([NH3+])[S-] | 19.5 ± 0.6 |
| C=C(OCC)C(C)=N.S | 14.7 ± 0.6 |
| C=C.CC(=O)C(C)(N)S | 7.2 ± 0.6 |
| CCO[C@H]1CS[C@@]1(C)N | -2.0 ± 0.6 |